Computed reactions and their energies (gas phase, electronic energies; reactants and products apart; machine-learned potential, ±3 kJ/mol)

{"reactant": "Br.O=C(F)CC(F)(F)F", "reactions_kj_mol": [{"product": "F.O=C(Br)CC(F)(F)F", "reaction_energy": 9}, {"product": "OC(F)(Br)CC(F)(F)F", "reaction_energy": 0, "type": "addition"}]}